Easiest computed reactions found for c1csc(C2CN2)c1, by partner (gas phase, electronic energies; relative to separate molecules; from a machine-learned potential, ±0.8 kcal/mol)

| partner | products | barrier (kcal/mol) | reaction energy (kcal/mol) |
|---|---|---|---|
| borane | BCNCc1cccs1 | 22 | -38 |
| hydrogen chloride | Cl[C@@H]1C=C([C@H]2CN2)SC1 | 31 | 0 |
| furan | C1=C[C@H]2O[C@@H]1[C@@H]1C=C([C@@H]3CN3)S[C@@H]12 | 35 | 5 |
| dimethylborane | C[B-]1(C)[S+]2CC=CC21C1CN1 | 36 | -17 |
| pyridine | C1=C[C@@H]2N=C[C@H]1[C@@H]1C=C([C@@H]3CN3)S[C@@H]12 | 38 | 12 |
| hydrogen cyanide | C1=C[C@@]2([C@H]3CN3)N=C[C@@H]1S2 | 40 | 17 |
| acetic acid | CC(=O)O[C@@]1([C@@H]2CN2)CC=CS1 | 41 | 6 |
| N,N-dimethylvinylamine | C[C@@H](N(C)C)N1C[C@@H]1c1cccs1 | 43 | -21 |